Calculated start, saddle point and product (gas phase, no zero-point energy; machine-learned potential, ±3 kJ/mol)

N=C(Cl)[Si]1(C(O)Cl)CCC1 → N=C(Cl)[Si@@]1(Cl)CCC[C@@H]1O

Start (Å)
N 2.19 -0.80 -1.87
C 1.72 -0.92 -0.71
Cl 2.50 -2.09 0.36
Si 0.26 -0.07 0.12
C 0.95 0.87 1.61
O -0.11 1.41 2.33
Cl 2.02 2.17 0.92
C -0.87 0.79 -1.09
C -1.70 -0.53 -1.09
C -1.25 -1.17 0.27
H 1.66 -0.09 -2.38
H 1.62 0.28 2.23
H 0.23 1.84 3.12
H -0.52 1.14 -2.06
H -1.41 1.60 -0.60
H -1.40 -1.16 -1.91
H -2.78 -0.37 -1.16
H -1.89 -0.85 1.09
H -1.16 -2.25 0.28

Saddle point (Å), 127 kJ/mol above the start
N 2.14 -0.85 -1.89
C 1.70 -0.78 -0.71
Cl 2.32 -2.00 0.43
Si 0.41 0.38 0.03
C 0.66 0.46 1.88
O -0.09 1.15 2.67
Cl 1.77 2.18 0.12
C -0.91 0.97 -1.16
C -1.55 -0.44 -1.12
C -1.07 -0.94 0.26
H 1.75 -0.10 -2.45
H 1.41 -0.18 2.37
H 0.14 1.03 3.60
H -0.62 1.37 -2.13
H -1.55 1.70 -0.66
H -1.13 -1.07 -1.91
H -2.64 -0.44 -1.24
H -1.78 -0.64 1.04
H -0.87 -2.00 0.35

Product (Å), -182 kJ/mol from the start
N 2.54 -0.73 -1.96
C 2.34 -0.35 -0.77
Cl 3.53 -0.81 0.44
Si 0.90 0.65 -0.05
C 0.02 -0.32 1.32
O -0.41 0.63 2.30
Cl 1.64 2.44 0.54
C -0.54 0.74 -1.24
C -1.72 0.19 -0.40
C -1.17 -0.90 0.54
H 1.78 -0.40 -2.56
H 0.63 -1.10 1.76
H -0.94 0.16 2.95
H -0.36 0.09 -2.10
H -0.73 1.74 -1.63
H -2.51 -0.20 -1.04
H -2.14 0.99 0.20
H -1.94 -1.27 1.22
H -0.82 -1.75 -0.05

Bond lengths, start to saddle to product (Å; atoms in order): Si4–C10 1.87, 1.99, 2.65; C5–Cl7 1.82, 2.70, 3.29; Si4–Cl7 2.96, 2.26, 2.03; C5–C10 3.28, 2.76, 1.53